Loss of water, calculated (electronic energies, gas phase; products apart, ions in contact; closed-shell steps only)

barrier, reaction energy in kJ/mol
CC([OH2+])CCl>>CC1C[Cl+]1.O  71 ± 1  61 ± 1
CC([OH2+])CO>>CCC=[OH+].O  99 ± 1  -58 ± 1
OC(S)(C[SiH3])OCF>>FCOC(=S)C[SiH3].O  148 ± 2  16 ± 2
CC[C@@H]1C[C@H](O)/C1=C\O>>CCC1CC=C1C=O.O  149 ± 2  28 ± 2
CC(O)C=C=N>>C/C=C/C#N.O  192 ± 2  -59 ± 2
C=C(O)OC#CC(N)O>>C=C(O)OC#CC=N.O  224 ± 3  43 ± 3
C=C[C@@H](C)[C@@](N)(O)CN>>C=CC(C)C(=N)CN.O  236 ± 3  58 ± 3
N/N=C1/CN(O)CN1>>N/N=C1/C=NCN1.O  239 ± 2  -125 ± 2
CC(O)(F)SCC(O)=S>>CC1(F)OC(=S)CS1.O  241 ± 3  34 ± 3
ON1CCOC1>>C1=NCCO1.O  244 ± 2  -145 ± 2
CSCC(=O)C(N)NO>>CSCC(=O)C(=N)N.O  248 ± 3  -149 ± 3
C=NC(C)(C)O>>C=NC(=C)C.O  262 ± 2  73 ± 2
CN(O)COC1=NS1>>C=NCOC1=NS1.O  265 ± 2  -84 ± 2
C=CC(=C=O)C(C)(O)C(C)C>>C=CC(=C=O)C(=C)C(C)C.O  267 ± 2  55 ± 2
CC/C(=C(\O)F)C(C)(C)O>>C=C(C)/C(CC)=C(/O)F.O  272 ± 3  46 ± 3
C[C@@]1(O)CC[C@H](F)C1>>CC1=CC(F)CC1.O  283 ± 2  53 ± 2
OC[C@@H](F)C1=C[C@@H](O)CC1>>O.OCC(F)C1=CCC=C1  284 ± 3  39 ± 3
O[C@@H]1C[C@H]2CCN2S1>>C1=CC2CCN2S1.O  286 ± 2  46 ± 2
O[C@@H]1C[C@@](Cl)(Br)/C1=C\F>>F/C=C1/C=CC1(Cl)Br.O  292 ± 3  70 ± 3
OC[C@@H]1CC=C=C[C@@H]1F>>C=C1CC=C=CC1F.O  299 ± 3  45 ± 3
C[C@@H](O)C[C@H](O)CCl>>CC(O)C/C=C/Cl.O  302 ± 2  70 ± 2
C[C@@]1(O)CC[C@H](F)C1>>CC1=CCC(F)C1.O  306 ± 2  54 ± 2
OCC(=CF)CO>>FC=C1COC1.O  306 ± 9  115 ± 2
C[C@@]1(O)CC[C@@H]1CS>>CC1=CCC1CS.O  308 ± 2  79 ± 2
C=NCC1(O)CC1>>C=NCC1=CC1.O  345 ± 2  169 ± 2